C/C=C\C=O with 6 partners: lowest calculated barriers found (gas phase, electronic energies; relative to separate molecules; machine-learned potential)

barrier and reaction energy in kcal/mol
methylborane → CBC(C=O)CC   -4.1 ± 0.5   -31.5 ± 0.5
pyrrole → C[C@@H]1C=CO[C@H]2C=CN[C@@H]12   24.8 ± 0.7   -2.7 ± 0.7
aniline → C[C@@H]1[C@H](C=O)[C@H]2C=C[C@@H]1C(N)=C2   32.7 ± 0.8   +3.8 ± 0.9
hydrogen peroxide → C/C=C\C(O)OO   33.8 ± 0.3   -13.2 ± 0.3
ethanol → C/C=C\C(O)OCC   34.6 ± 0.3   -10.8 ± 0.3
silane → C/C=C\CO[SiH3]   37.4 ± 0.4   -37.7 ± 0.4